Calculated reactions, lowest barriers found (gas phase, no zero-point energy; products apart; closed-shell steps only; from a machine-learned potential)

Reactions of CC1=C=C(C(C)C)CCC1C
- CC1=C[C@@]2(C(C)C)C[C@H]2[C@@H]1C: activation energy 4.01 ± 0.09 eV, ΔE = -1.28 ± 0.02 eV

Reactions of C=CC(=O)C[SiH2]C
- C[SiH2]CC1=CCO1: activation energy 2.34 ± 0.02 eV, ΔE = 1.18 ± 0.02 eV  (ring closure (ring of 4))
- C=C/C(O)=C/[SiH2]C: activation energy 2.60 ± 0.02 eV, ΔE = 0.32 ± 0.02 eV  ([1,3] hydrogen shift)
- C=[SiH]C.CC=C=O: activation energy 2.85 ± 0.02 eV, ΔE = 2.15 ± 0.02 eV
- C=C=C(O)C[SiH2]C: activation energy 3.00 ± 0.02 eV, ΔE = 1.17 ± 0.02 eV  ([1,3] hydrogen shift)

Reactions of NOC[C@@H]1O[C@@H](Cl)C1=O
- C=COC(Cl)C(=O)ON: activation energy 2.45 ± 0.03 eV, ΔE = -0.67 ± 0.03 eV
- NOC[C@H]1O[C@@]1(Cl)C=O: activation energy 2.55 ± 0.03 eV, ΔE = 0.38 ± 0.03 eV
- NO/C=C/C(=O)C(O)Cl: activation energy 2.64 ± 0.03 eV, ΔE = -0.87 ± 0.03 eV
- O=C1NOCCOC1Cl: activation energy 3.56 ± 0.03 eV, ΔE = -1.07 ± 0.03 eV

Reactions of C/C=C(C)/C=C\SNS
- CC1=C[C@@H](SNS)[C@H]1C: activation energy 1.70 ± 0.03 eV, ΔE = 0.28 ± 0.03 eV  (ring closure (ring of 4))
- C/C=C(C)/C=C\[SH+]N[S-]: activation energy 1.95 ± 0.03 eV, ΔE = 1.83 ± 0.03 eV  ([1,3] hydrogen shift)
- C/C=C(\C)C1CSNS1: activation energy 2.15 ± 0.03 eV, ΔE = -0.84 ± 0.03 eV

Reactions of C[C@@](N)(O)[C@@H]1ONC1=C=O
- CC(N)(O)C=O.N=C=C=O: activation energy 0.91 ± 0.09 eV, ΔE = -0.69 ± 0.03 eV  (retro-[2+2] cycloaddition)
- C[C@]1(N)[C@@H]2ON[C@@]21C(=O)O: activation energy 1.30 ± 0.03 eV, ΔE = -0.57 ± 0.03 eV
- CC(=O)C1ONC1=C=O.N: activation energy 1.83 ± 0.03 eV, ΔE = 0.55 ± 0.03 eV  (loss of ammonia)
- CC(N)=O.O=CC1=CON1: activation energy 2.09 ± 0.03 eV, ΔE = -0.45 ± 0.03 eV
- C[C@@]1(N)OC(=O)[C@@H]2NO[C@H]21: activation energy 2.48 ± 0.03 eV, ΔE = -0.09 ± 0.03 eV

Reactions of C/C=C/N1OC(C)=C1C=O
- C/C=C/N=C(\C=O)C(C)=O: activation energy 0.36 ± 0.03 eV, ΔE = -2.29 ± 0.03 eV  (ring opening)